Ring closure (ring of 5): 8 computed examples (gas phase, no zero-point energy; closed-shell steps only; from a machine-learned potential)

barrier, reaction energy in kcal/mol
BPC(=O)C(C)=N → CC1=[NH+][BH2-]PC1=O: 22.4 ± 0.5, -28.9 ± 0.5
C=CC(Cl)C[O-] → ClC1[CH-]COC1: 22.2 ± 0.4, 20.5 ± 0.4
C=C=NC#CSCN → NCSC1=[C-][N+]#CC1: 73.5 ± 2.1, 42.9 ± 0.6
CC#CC(Cl)C[O-] → CC1=[C-]C(Cl)CO1: 11.5 ± 0.5, -6.7 ± 0.5
C#CP/C=C/F → FC1C=C=[PH]=C1: 58.0 ± 2.0, 42.1 ± 0.5
C#CCC(Cl)C[O-] → [CH-]=C1CC(Cl)CO1: 13.4 ± 0.5, 8.1 ± 0.5
C#CC(Cl)C[O-] → ClC1[C-]=COC1: 14.2 ± 0.4, -5.2 ± 0.4
C=N/C(C)=C1/CN1 → CC1=NC[NH+]2C[C-]12: 43.7 ± 0.6, 12.9 ± 0.5